Lowest calculated barriers found (gas phase, electronic energies; reactants and products apart; closed-shell steps only; machine-learned potential)

From FB(F)F.OC1=CCC1
  O[C@]1(B(F)F)CC[C@H]1F   Ea = 163 ± 3 kJ/mol   energy change 76 ± 3 kJ/mol
  F.OC1=C(B(F)F)CC1   Ea = 169 ± 3 kJ/mol   energy change 89 ± 3 kJ/mol
  F[B-](F)(F)[O+]=C1CCC1   Ea = 264 ± 3 kJ/mol   energy change -112 ± 3 kJ/mol


From CSC1(C=S)C=CC=NO1
  CSC1=CSC(N=O)C=C1   Ea = 128 ± 3 kJ/mol   energy change 6 ± 3 kJ/mol
  CS/C(C=S)=C\C=C/N=O   Ea = 135 ± 3 kJ/mol   energy change 67 ± 9 kJ/mol
  CSN1C=CC=C(C=S)O1   Ea = 158 ± 9 kJ/mol   energy change 42 ± 3 kJ/mol
  C=S.S=CC1=CCC=NO1   Ea = 167 ± 3 kJ/mol   energy change 98 ± 3 kJ/mol
  CSC(=C=S)/C=C\C=N/O   Ea = 185 ± 3 kJ/mol   energy change 23 ± 3 kJ/mol
  CSC1=CC=CN(C=S)O1   Ea = 214 ± 3 kJ/mol   energy change -12 ± 3 kJ/mol


From C/N=C/OP.C=C1CNN1O
  C=N[C@H](OP)[C@]1(C)CNN1O   Ea = 157 ± 3 kJ/mol   energy change -76 ± 3 kJ/mol
  C=N[C@H](C[C@@H]1CNN1O)OP   Ea = 161 ± 3 kJ/mol   energy change -62 ± 3 kJ/mol
  C=N[C@H](OP)[C@@]1(C)CNN1O   Ea = 172 ± 3 kJ/mol   energy change -78 ± 3 kJ/mol
  CNC(CC1=CNN1O)OP   Ea = 178 ± 3 kJ/mol   energy change -46 ± 3 kJ/mol
  CN(COP)CC1=CNN1O   Ea = 200 ± 3 kJ/mol   energy change -9 ± 3 kJ/mol


From C1=C(C2CCC2)CC1.C=COC
  COCCC1(C2CCC2)C=CC1   Ea = 172 ± 2 kJ/mol   energy change -76 ± 2 kJ/mol


From COCc1cccnc1C(=O)OC
  C=C1C=CC=NC1C(=O)OC.C=O   Ea = 278 ± 4 kJ/mol   energy change 165 ± 4 kJ/mol
  C.COC(=O)c1ncccc1C=O   Ea = 376 ± 9 kJ/mol   energy change -4 ± 4 kJ/mol
  C=O.COCc1cccnc1[C]O   Ea = 448 ± 4 kJ/mol   energy change 329 ± 4 kJ/mol


From NOCC(=O)O.OCC1=CNC1
  NOCC(=O)OC1(CO)CNC1   Ea = 155 ± 4 kJ/mol   energy change -72 ± 4 kJ/mol


From C1=C(c2cccs2)CC1.C=P
  C1=C[C@H]2PC[C@H]3CCC3=C2S1   Ea = 52 ± 3 kJ/mol   energy change -122 ± 3 kJ/mol
  PCC1CC=C1c1cccs1   Ea = 59 ± 3 kJ/mol   energy change -106 ± 3 kJ/mol
  CPC1CC=C1c1cccs1   Ea = 68 ± 3 kJ/mol   energy change -129 ± 3 kJ/mol
  C=P[C@H]1CC[C@@H]1c1cccs1   Ea = 93 ± 3 kJ/mol   energy change -111 ± 3 kJ/mol
  PCC1(c2cccs2)C=CC1   Ea = 98 ± 3 kJ/mol   energy change -83 ± 3 kJ/mol


From C#Cc1ncccc1SC
  C=C=C1[N-]C=CC=C1[S+]=C   Ea = 234 ± 9 kJ/mol   energy change 187 ± 3 kJ/mol
  CC=C=C1N=CC=CC1=S   Ea = 287 ± 3 kJ/mol   energy change 51 ± 3 kJ/mol
  C#Cc1ccccn1.C=S   Ea = 371 ± 9 kJ/mol   energy change 109 ± 3 kJ/mol
  CSC1=CC2C=C=C1N=C2   Ea = 381 ± 3 kJ/mol   energy change 314 ± 3 kJ/mol